Lowest calculated barriers found (gas phase, electronic energies; reactants and products apart; closed-shell steps only; from a machine-learned potential)

Start: N#CC#CO[C@]12O[C@H]1OP2
→ N#CC#COC1OPC1=O: barrier 71 ± 3 kJ/mol, ΔE -120 ± 3 kJ/mol
→ N#CC#COC(=P)OC=O: barrier 189 ± 3 kJ/mol, ΔE -101 ± 3 kJ/mol
→ N#CC#COC1(O)C=[O+][P-]1: barrier 198 ± 3 kJ/mol, ΔE +86 ± 3 kJ/mol

---

Start: O=CC[C@H]([SiH3])C[C@@H]1CO1
→ O=CCC1CCCO[SiH2]1: barrier 249 ± 3 kJ/mol, ΔE -245 ± 3 kJ/mol
→ O=CCCC([SiH3])CC=O: barrier 252 ± 9 kJ/mol, ΔE -90 ± 3 kJ/mol
→ CC(=O)CC([SiH3])CC=O: barrier 261 ± 9 kJ/mol, ΔE -121 ± 3 kJ/mol

---

Start: O=CCC(Cl)Cc1ccccc1
→ Cl.O=CC/C=C/c1ccccc1: barrier 228 ± 4 kJ/mol, ΔE +73 ± 4 kJ/mol  (loss of hydrogen chloride)
→ Cl[C@H]1CC2=C[C@H]3C=C[C@@H]2O[C@H]3C1: barrier 294 ± 4 kJ/mol, ΔE +236 ± 4 kJ/mol

---

Start: C=NC1(CC)C=CCN1C
→ C#N.CCC1=CCCN1C: barrier 170 ± 3 kJ/mol, ΔE -3 ± 3 kJ/mol  (loss of hydrogen cyanide)
→ C=NC/C=C\C(CC)=N\C: barrier 179 ± 3 kJ/mol, ΔE +38 ± 3 kJ/mol
→ C=C.C=NC1=CCCN1C: barrier 264 ± 3 kJ/mol, ΔE +104 ± 3 kJ/mol  (loss of ethylene)
→ C=Nc1cccn1C.CC: barrier 265 ± 3 kJ/mol, ΔE -29 ± 3 kJ/mol  (loss of ethane)
→ C=NCC/C=C(\CC)N=C: barrier 302 ± 3 kJ/mol, ΔE +36 ± 3 kJ/mol

---

Start: B1CCCC1.C=C1C(=O)C1Br
→ C=C1[C@H](Br)[C@@H]1OB1CCCC1: barrier 30 ± 3 kJ/mol, ΔE -268 ± 3 kJ/mol  (addition)
→ OC1=C(C[C@H]2BCCC2)[C@@H]1Br: barrier 182 ± 3 kJ/mol, ΔE -90 ± 3 kJ/mol  (addition)
→ OC1=C(C[C@H]2BCCC2)[C@H]1Br: barrier 228 ± 3 kJ/mol, ΔE -90 ± 3 kJ/mol  (addition)

---

Start: C=C(C)[C@]1(O)C[C@@H]1CS
→ CC1(C)SC[C@H]2C[C@]21O: barrier 214 ± 3 kJ/mol, ΔE -85 ± 3 kJ/mol
→ C=C(C)C(=O)CCCS: barrier 215 ± 9 kJ/mol, ΔE -92 ± 3 kJ/mol
→ CC(C)=C(O)C/C=C\S: barrier 227 ± 3 kJ/mol, ΔE -45 ± 3 kJ/mol
→ C[C@@H]1CSC[C@H]2C[C@]21O: barrier 252 ± 9 kJ/mol, ΔE -64 ± 3 kJ/mol
→ C=C(C)C(=O)C(C)CS: barrier 301 ± 3 kJ/mol, ΔE -85 ± 3 kJ/mol
→ C=C(C)C1=CC1CS.O: barrier 339 ± 3 kJ/mol, ΔE +134 ± 3 kJ/mol  (loss of water)
→ C=C(C)C1=C(CS)C1.O: barrier 345 ± 3 kJ/mol, ΔE +130 ± 3 kJ/mol  (loss of water)